Calculated reactions, lowest barriers found (gas phase, electronic energies; products apart; ±0.7 kcal/mol)

reaction, barrier, reaction energy (kcal/mol)
NCN(C=O)COc1ccccc1 -> C=N.O/C=N/COc1ccccc1 | 42 | 32
NCN(C=O)COc1ccccc1 -> NCNCOc1ccccc1.[C-]#[O+] | 85 | 15
O=CN(CS)CC(F)(F)F -> C=S.O/C=N/CC(F)(F)F | 37 | 34
O=CN(CS)CC(F)(F)F -> O=CSCNCC(F)(F)F | 50 | 10
O=CN(CS)CC(F)(F)F -> O=C[NH+](C[S-])CC(F)(F)F | 51 | 46
O=CN(CS)CC(F)(F)F -> C=S.O/C=N\CC(F)(F)F | 57 | 38
O=CN(CS)CC(F)(F)F -> FC(F)(F)C/N=C/OCS | 66 | 17
O=CN(CS)CC(F)(F)F -> F.O=CN(C=C(F)F)CS | 80 | 34
O=CN(CS)CC(F)(F)F -> FC(F)(F)CNCS.[C-]#[O+] | 83 | 16
O=CN(CS)CC(F)(F)F -> C=NC=O.FC(F)(F)CS | 93 | 30
O=CN(CS)CC(F)(F)F -> O=CN(CS)C(F)(F)CF | 100 | 12